Computed reactant, transition state and product (gas phase, electronic energies; ±0.5 kcal/mol)

CC(=C=NO)OCN → CC(O)(C#N)OCN ([1,3] shift of a group)

Start (Å)
C -1.536 1.457 -0.862
C -0.579 0.403 -0.416
C 0.002 -0.446 -1.242
N 0.355 -1.361 -2.000
O 1.598 -1.076 -2.652
O -0.336 0.433 0.921
C 0.573 -0.585 1.393
N 0.815 -0.450 2.780
H -1.661 1.429 -1.941
H -1.167 2.439 -0.569
H -2.501 1.300 -0.383
H 1.726 -1.875 -3.169
H 1.506 -0.486 0.836
H 0.130 -1.557 1.180
H -0.037 -0.534 3.314
H 1.244 0.438 2.996

Saddle point (Å), 23.8 kcal/mol above the start
C -1.553 1.372 -0.982
C -0.772 0.211 -0.483
C -0.585 -0.926 -1.254
N -0.068 -1.730 -1.943
O 1.615 -0.300 -1.727
O -0.432 0.241 0.785
C 0.542 -0.795 1.226
N 0.994 -0.526 2.523
H -1.539 1.389 -2.068
H -1.122 2.288 -0.589
H -2.587 1.303 -0.641
H 2.493 -0.282 -2.138
H 1.344 -0.761 0.489
H 0.016 -1.746 1.181
H 0.265 -0.541 3.218
H 1.520 0.331 2.587

Product (Å), -60.9 kcal/mol from the start
C -1.249 1.247 -1.093
C -0.215 0.178 -0.798
C -0.707 -1.148 -1.275
N -1.137 -2.165 -1.612
O 0.984 0.392 -1.503
O -0.024 0.166 0.580
C 0.869 -0.864 1.076
N 1.008 -0.766 2.483
H -1.425 1.305 -2.163
H -0.868 2.199 -0.727
H -2.178 1.020 -0.579
H 1.260 1.295 -1.320
H 1.837 -0.744 0.596
H 0.450 -1.835 0.814
H 0.120 -0.876 2.949
H 1.405 0.123 2.754

Bond lengths, start to saddle to product (Å; atoms in order): N4–O5 1.43, 2.22, 3.32; C2–O5 3.45, 2.74, 1.41


CC/C=C(\CO)C(C)C → CCCC1(C(C)C)CO1

Start (Å)
C 0.118 2.348 -2.266
C 0.506 0.885 -2.053
C 0.529 0.530 -0.597
C -0.177 -0.413 0.041
C -1.186 -1.288 -0.650
O -2.518 -0.908 -0.306
C -0.060 -0.662 1.530
C 0.780 -1.915 1.796
C 0.499 0.510 2.324
H 0.797 3.011 -1.731
H 0.150 2.612 -3.321
H -0.890 2.537 -1.897
H 1.503 0.722 -2.471
H -0.172 0.242 -2.611
H 1.201 1.145 -0.005
H -1.090 -2.319 -0.314
H -1.056 -1.283 -1.732
H -2.604 0.027 -0.502
H -1.075 -0.856 1.887
H 0.784 -2.154 2.859
H 1.810 -1.749 1.479
H 0.398 -2.784 1.262
H 0.449 0.293 3.390
H 1.547 0.693 2.078
H -0.059 1.426 2.134

Saddle point (Å), 67.3 kcal/mol above the start
C 0.053 2.208 -2.491
C 0.396 0.815 -1.977
C 0.116 0.685 -0.494
C -0.299 -0.509 0.135
C -1.403 -1.237 -0.543
O -2.272 -0.219 -0.109
C -0.023 -0.853 1.563
C 1.153 -1.839 1.554
C 0.275 0.342 2.457
H 0.600 2.972 -1.938
H 0.305 2.312 -3.545
H -1.011 2.407 -2.371
H 1.453 0.608 -2.162
H -0.168 0.071 -2.538
H 0.639 1.398 0.132
H -1.623 -2.207 -0.087
H -1.319 -1.346 -1.625
H -1.188 0.753 -0.336
H -0.907 -1.368 1.941
H 1.361 -2.166 2.572
H 2.051 -1.364 1.157
H 0.934 -2.720 0.951
H 0.383 0.005 3.487
H 1.206 0.831 2.172
H -0.530 1.072 2.416

Product (Å), 6.7 kcal/mol from the start
C 0.467 1.977 -2.633
C -0.025 0.655 -2.060
C 0.141 0.606 -0.548
C -0.494 -0.577 0.145
C -0.932 -1.756 -0.603
O -1.882 -0.773 -0.172
C -0.193 -0.758 1.620
C 1.261 -1.152 1.855
C -0.572 0.477 2.427
H 1.524 2.127 -2.414
H 0.340 2.013 -3.713
H -0.084 2.814 -2.203
H 0.530 -0.166 -2.518
H -1.078 0.510 -2.308
H 1.205 0.631 -0.298
H -0.999 -2.707 -0.087
H -0.796 -1.812 -1.674
H -0.297 1.511 -0.117
H -0.831 -1.584 1.947
H 1.426 -1.375 2.909
H 1.940 -0.344 1.581
H 1.533 -2.036 1.276
H -0.485 0.274 3.495
H 0.086 1.316 2.196
H -1.598 0.777 2.219

Changing bonds at start, saddle and product (Å; atoms numbered as listed): O6–H18 0.96, 1.47, 2.78; C3–H18 3.18, 1.32, 1.09; C4–O6 2.42, 2.01, 1.44


CC1NC=C(O)S1 → C/C=[NH+]/C=C(/O)[S-] (ring opening)

Start (Å)
C -1.990 -0.091 0.819
C -0.503 0.057 0.622
N 0.117 -1.119 0.050
C 1.352 -0.702 -0.543
C 1.406 0.596 -0.866
O 2.446 1.204 -1.486
S -0.072 1.484 -0.488
H -2.180 -0.942 1.471
H -2.408 0.800 1.282
H -2.492 -0.254 -0.133
H 0.004 0.274 1.562
H -0.494 -1.522 -0.656
H 2.146 -1.411 -0.709
H 2.463 2.129 -1.228

Saddle point (Å), 15.3 kcal/mol above the start
C -2.059 -0.409 0.902
C -0.596 -0.259 0.722
N 0.073 -0.965 -0.154
C 1.328 -0.490 -0.576
C 1.434 0.867 -0.737
O 2.586 1.289 -1.319
S 0.226 2.013 -0.345
H -2.264 -0.986 1.805
H -2.506 0.575 1.026
H -2.524 -0.897 0.048
H -0.009 0.251 1.465
H -0.459 -1.540 -0.795
H 2.044 -1.191 -0.968
H 2.521 2.247 -1.381

Product (Å), 8.8 kcal/mol from the start
C -2.194 -0.824 0.859
C -0.978 -0.057 0.486
N -0.066 -0.611 -0.276
C 1.139 -0.177 -0.776
C 1.692 1.072 -0.553
O 2.892 1.213 -1.181
S 1.083 2.344 0.347
H -2.235 -0.975 1.939
H -3.094 -0.280 0.575
H -2.218 -1.803 0.379
H -0.786 0.953 0.815
H -0.281 -1.557 -0.563
H 1.654 -0.899 -1.386
H 3.188 2.106 -0.967

Changing bonds at start, saddle and product (Å; atoms numbered as listed): C2–S7 1.86, 2.64, 3.17